Lowest calculated barriers found (gas phase, no zero-point energy; products apart; closed-shell steps only)

Reactant: C[C@@H]1[C@H](N(C)S)C(O)=C[C@@H]1N
Product: CC1C(N)CC(=O)C1[NH+](C)[S-]
Barrier: 2.16 ± 0.03 eV
Reaction energy: -0.33 ± 0.03 eV

Reactant: C[C@@H]1[C@H](N(C)S)C(O)=C[C@@H]1N
Product: C[C@@H]1[C@H](N(C)S)[C@@]1(O)/C=C\N
Barrier: 3.74 ± 0.09 eV
Reaction energy: 0.87 ± 0.03 eV

Reactant: C[C@@H]1[C@H](N(C)S)C(O)=C[C@@H]1N
Product: C[C@H](CN(C)S)[C@@H](N)C=C=O
Barrier: 3.79 ± 0.03 eV
Reaction energy: 0.49 ± 0.03 eV

Reactant: C[C@@H]1[C@H](N(C)S)C(O)=C[C@@H]1N
Product: C=C(O)[C@H]([C@@H](C)C=N)N(C)S
Barrier: 4.24 ± 0.04 eV
Reaction energy: 0.60 ± 0.03 eV

Reactant: C[C@@H]1[C@H](N(C)S)C(O)=C[C@@H]1N
Product: CCC(/C(O)=C\C=N)N(C)S
Barrier: 4.33 ± 0.03 eV
Reaction energy: 0.50 ± 0.03 eV

* * *

Reactant: F[C@H]1C[C@@](P)(Cl)C1
Product: Cl.FC1CC(=P)C1
Barrier: 2.33 ± 0.02 eV
Reaction energy: 0.74 ± 0.02 eV

Reactant: F[C@H]1C[C@@](P)(Cl)C1
Product: Cl.FC1C=C(P)C1
Barrier: 2.52 ± 0.02 eV
Reaction energy: 0.92 ± 0.02 eV

Reactant: F[C@H]1C[C@@](P)(Cl)C1
Product: F.PC1(Cl)C=CC1
Barrier: 2.88 ± 0.02 eV
Reaction energy: 0.82 ± 0.02 eV

Reactant: F[C@H]1C[C@@](P)(Cl)C1
Product: F[C@@H]1C[C@]1(P)CCl
Barrier: 3.10 ± 0.02 eV
Reaction energy: 0.29 ± 0.02 eV

Reactant: F[C@H]1C[C@@](P)(Cl)C1
Product: CC(P)(Cl)/C=C/F
Barrier: 3.68 ± 0.09 eV
Reaction energy: 0.01 ± 0.02 eV

* * *

Reactant: C=CC(CO)(C(=C)C)N(C)O
Product: C=CC(CO)(N=C)C(=C)C.O
Barrier: 2.75 ± 0.03 eV
Reaction energy: -0.98 ± 0.03 eV

Reactant: C=CC(CO)(C(=C)C)N(C)O
Product: C=C(C)[C@@]1(N(C)O)CO[C@H]1C
Barrier: 3.04 ± 0.03 eV
Reaction energy: 0.13 ± 0.03 eV

Reactant: C=CC(CO)(C(=C)C)N(C)O
Product: C=C(C)/C(CO)=N/C.C=CO
Barrier: 3.17 ± 0.09 eV
Reaction energy: -0.79 ± 0.03 eV

Reactant: C=CC(CO)(C(=C)C)N(C)O
Product: C=C[C@@]1(N(C)O)COC[C@H]1C
Barrier: 3.43 ± 0.03 eV
Reaction energy: -0.40 ± 0.03 eV